Computed reactant, transition state and product (electronic energies, gas phase; machine-learned potential, ±0.03 eV)

COC(C)(CN)OC → C=C(CN)OC.CO (loss of methanol)

21
reactant, positions in Å
C 0.2 -0.0 0.0
O 0.4 0.2 1.4
C -0.5 -0.4 2.3
O 1.0 0.9 -0.6
C 0.8 2.2 -0.4
C -1.3 0.3 -0.4
C 0.6 -1.4 -0.4
N 0.5 -1.6 -1.8
H -0.1 -0.3 3.3
H -0.7 -1.5 2.1
H -1.5 0.1 2.2
H -0.1 2.6 -1.0
H 1.7 2.8 -0.8
H 0.7 2.5 0.6
H -1.4 0.3 -1.5
H -1.9 -0.5 -0.0
H -1.6 1.2 0.1
H 1.7 -1.5 -0.0
H 0.0 -2.1 0.1
H 1.1 -0.9 -2.3
H 0.8 -2.5 -2.1

21
transition state, 2.78 eV above the reactant
C -0.0 0.2 -0.5
O -0.2 -0.0 1.7
C -0.2 -1.2 2.4
O 1.0 1.0 -0.6
C 0.9 2.4 -0.2
C -1.4 0.7 -0.4
C 0.3 -1.2 -0.8
N 0.4 -1.3 -2.2
H -0.3 -1.0 3.5
H 0.7 -1.7 2.3
H -1.1 -1.9 2.1
H 0.3 2.9 -1.0
H 1.9 2.8 -0.3
H 0.4 2.5 0.8
H -2.1 0.0 -0.8
H -1.2 0.5 0.9
H -1.6 1.8 -0.6
H 1.2 -1.4 -0.2
H -0.5 -1.8 -0.4
H 1.3 -0.9 -2.6
H 0.4 -2.3 -2.5

21
product, +0.60 eV relative to the reactant
C -0.4 -0.0 -0.8
O -0.6 0.7 2.5
C 0.3 -0.3 2.7
O 0.8 0.6 -0.7
C 0.8 2.0 -0.4
C -1.6 0.6 -0.7
C -0.2 -1.5 -1.1
N 0.6 -1.6 -2.3
H 0.8 -0.1 3.6
H 1.0 -0.4 1.9
H -0.2 -1.3 2.9
H 0.3 2.5 -1.2
H 1.9 2.3 -0.4
H 0.4 2.2 0.6
H -2.5 0.0 -0.9
H -1.1 0.5 1.6
H -1.7 1.6 -0.5
H 0.2 -1.9 -0.2
H -1.2 -1.9 -1.3
H 1.5 -1.2 -2.2
H 0.8 -2.6 -2.5

Changing bonds at start, saddle and product (Å; atoms numbered as listed): C1–O2 1.42, 2.16, 3.35; C6–H16 1.09, 1.27, 2.36; O2–H16 2.83, 1.37, 0.96


C[Si@]12N[C@H]1CC(=S)C(=O)[C@@H]2F → C=C(S)C(=O)[C@H](F)[Si@]1(C)C=N1

19
reactant, positions in Å
C 1.0 1.9 1.8
Si 0.3 0.5 0.8
N 0.1 -1.1 1.4
C 1.0 -1.1 0.2
C 0.4 -1.7 -1.1
C -0.9 -1.2 -1.4
S -2.3 -2.0 -1.5
C -0.9 0.3 -1.6
O -0.7 0.8 -2.7
C -1.1 1.1 -0.4
F -1.0 2.5 -0.6
H 1.4 2.6 1.2
H 1.8 1.5 2.5
H 0.2 2.3 2.4
H -0.7 -1.7 1.4
H 2.0 -1.4 0.4
H 0.3 -2.8 -1.0
H 1.1 -1.5 -1.9
H -2.1 0.9 0.0

19
transition state, 1.51 eV above the reactant
C 0.5 1.9 2.2
Si 0.2 0.6 0.9
N 0.1 -1.1 1.4
C 1.2 -0.9 0.7
C 0.4 -1.9 -1.9
C -0.7 -1.2 -1.5
S -1.9 -1.8 -0.4
C -0.6 0.3 -1.7
O -0.4 0.8 -2.8
C -0.9 1.1 -0.5
F -0.6 2.5 -0.8
H 1.0 2.8 1.8
H 1.1 1.5 3.0
H -0.4 2.2 2.6
H -0.7 -1.8 0.9
H 1.9 -1.6 0.4
H 0.5 -2.9 -1.7
H 1.1 -1.4 -2.6
H -1.9 1.0 -0.2

19
product, +0.84 eV relative to the reactant
C -0.0 1.8 2.5
Si 0.6 0.7 1.1
N 1.0 -1.0 1.5
C 2.1 -0.3 1.2
C -0.8 -2.0 -2.7
C -0.8 -1.2 -1.6
S -1.8 -1.6 -0.2
C 0.1 0.0 -1.6
O 0.9 0.2 -2.4
C -0.3 1.1 -0.5
F 0.2 2.3 -0.9
H 0.1 2.9 2.2
H 0.5 1.6 3.4
H -1.1 1.6 2.7
H -0.8 -1.9 0.7
H 3.1 -0.6 1.1
H -1.4 -2.9 -2.7
H -0.2 -1.7 -3.5
H -1.3 1.2 -0.4

Changing bonds at start, saddle and product (Å; atoms numbered as listed): N3–H15 1.01, 1.16, 2.21; C4–C5 1.53, 2.96, 5.10; S7–H15 3.36, 1.77, 1.34


C=NOC#COC1=CN1 → C#N.O=C=COC1=CN1 (loss of hydrogen cyanide)

13
reactant, positions in Å
C 2.8 1.0 0.1
N 3.3 -0.2 -0.2
O 2.3 -1.1 -0.7
C 1.1 -0.7 -0.9
C -0.0 -0.3 -1.0
O -1.3 0.1 -1.2
C -2.1 -0.1 -0.2
C -3.3 0.1 0.3
N -2.2 -0.9 1.0
H 1.8 1.3 -0.0
H 3.5 1.7 0.5
H -4.4 0.2 0.3
H -1.8 -0.4 1.8

13
transition state, 0.26 eV above the reactant
C 2.7 0.8 0.0
N 3.5 -0.0 -0.5
O 2.3 -1.3 -1.1
C 1.2 -1.0 -1.0
C 0.1 -0.5 -0.6
O -1.1 0.0 -1.0
C -2.0 0.0 -0.0
C -3.2 0.4 0.3
N -2.3 -0.7 1.2
H 1.6 0.7 0.0
H 3.2 1.7 0.5
H -4.3 0.6 0.2
H -1.9 -0.2 1.9

13
product, -2.95 eV relative to the reactant
C 3.4 2.6 0.7
N 2.8 1.7 1.0
O 0.9 -2.7 -1.5
C 0.7 -1.6 -1.0
C 0.5 -0.4 -0.5
O -0.7 0.3 -0.8
C -1.8 -0.2 -0.2
C -3.0 -0.1 0.1
N -2.2 -1.4 0.3
H 1.2 0.1 0.1
H 3.9 3.5 0.4
H -4.0 0.2 -0.1
H -2.0 -1.5 1.3

Changing bonds at start, saddle and product (Å; atoms numbered as listed): C1–H10 1.09, 1.12, 3.41; N2–O3 1.45, 1.84, 5.33; C5–H10 2.59, 2.07, 1.08